[R]C(N)(O)CC (loss of ammonia): computed barriers against R (electronic energies, gas phase; products apart; lowest routes found; ±0.6 kcal/mol)

R = fluoromethyl: CCC(N)(O)CF → CCC(=O)CF.N

| R | barrier relative to R = H (kcal/mol) | reaction energy (kcal/mol) |
|---|---|---|
| cyclopropyl | -3.5 | 3.6 |
| fluoromethyl | -1.5 | 10.5 |
| 4-(trifluoromethyl)phenyl | -1.5 | 6.1 |
| H | 0.0 | 9.7 |
| 4-methoxyphenyl | 2.3 | 3.8 |
(R = H: 41.9 kcal/mol)